Calculated reactions, lowest barriers found (gas phase, no zero-point energy; reactants and products apart; closed-shell steps only)

C=CCC(=O)/N=C\c1ccco1

| product | barrier (kcal/mol) | reaction energy (kcal/mol) |
|---|---|---|
| C=CCC1=NC=C2OC=CC2O1 | 37 ± 1 | 19 ± 1 |

CBC.CN(C)c1ccccc1

| product | barrier (kcal/mol) | reaction energy (kcal/mol) |
|---|---|---|
| CB(C)[C@@H]1C=C[C@@H](N(C)C)C=C1 | 32 ± 1 | 5 ± 1 |
| CB(C)C1C=CCC=C1N(C)C | 36 ± 1 | 0 ± 1 |

C1=CCC=C1.[SiH3]c1ccccc1

| product | barrier (kcal/mol) | reaction energy (kcal/mol) |
|---|---|---|
| C1=CC([SiH2]c2ccccc2)CC1 | 29 ± 1 | -27 ± 1 |
| [SiH3]C1=CC=C[C@H]2[C@@H]1[C@@H]1C=C[C@H]2C1 | 32 ± 1 | 4 ± 1 |
| [SiH3][C@@]12C=C[C@@H](C=C1)[C@H]1CC=C[C@H]12 | 33 ± 1 | 6 ± 1 |
| [SiH3][C@]12C=CC=C[C@H]1[C@H]1C=C[C@@H]2C1 | 33 ± 1 | 7 ± 1 |
| [SiH3]C1=CC=C[C@H]2[C@@H]1[C@H]1C=C[C@@H]2C1 | 33 ± 1 | 4 ± 1 |
| [SiH3]C1=C[C@H]2[C@@H](C=C1)[C@H]1C=C[C@@H]2C1 | 34 ± 1 | 5 ± 1 |
| [SiH3]C1=CC=CC(C2C=CC=C2)C1 | 45 ± 1 | 9 ± 1 |
| [SiH3]c1ccc(C2C=CCC2)cc1 | 47 ± 1 | -21 ± 1 |
| [SiH3]c1cccc(C2C=CCC2)c1 | 48 ± 1 | -21 ± 1 |
| [SiH2]=C1C=CC=C[C@H]1[C@@H]1C=CCC1 | 49 ± 2 | 28 ± 1 |
| [SiH3]c1ccccc1C1C=CCC1 | 49 ± 1 | -21 ± 1 |
| [SiH3]C1=CC(C2C=CC=C2)C=CC1 | 58 ± 1 | 11 ± 1 |

NCc1cccc(Cl)c1

| product | barrier (kcal/mol) | reaction energy (kcal/mol) |
|---|---|---|
| N/C=C1/C=CCC(Cl)=C1 | 94 ± 1 | 19 ± 1 |
| C=N.Clc1ccccc1 | 106 ± 1 | 23 ± 1 |
| Cl[C@H]1C=CC=C2CN[C@@H]21 | 107 ± 1 | 48 ± 1 |

CC(=O)/N=C/CC(=O)O

| product | barrier (kcal/mol) | reaction energy (kcal/mol) |
|---|---|---|
| C=CNC(C)=O.O=C=O | 18 ± 1 | -12 ± 1 |
| C=C([O-])/[NH+]=C/CC(=O)O | 64 ± 1 | 30 ± 1 |
| CC(=O)/N=C/C=C(O)O | 67 ± 1 | 17 ± 1 |

CC(=O)O.N#Cc1ccccc1

| product | barrier (kcal/mol) | reaction energy (kcal/mol) |
|---|---|---|
| C=C(O)OC(=N)c1ccccc1 | 46 ± 1 | 19 ± 1 |
| CC(=O)OC1CC=CC=C1C#N | 54 ± 1 | 19 ± 1 |
| C[C@]1(O)O[C@H]2C=C[C@@H]1C=C2C#N | 57 ± 1 | 38 ± 1 |
| CC(=O)OC1(C#N)C=CC=CC1 | 59 ± 1 | 26 ± 1 |
| C[C@]1(O)O[C@@]2(C#N)C=C[C@@H]1C=C2 | 61 ± 1 | 44 ± 1 |
| C=C(O)OC1C=CC=C(C#N)C1 | 68 ± 1 | 45 ± 1 |